Calculated reactions, lowest barriers found (gas phase, no zero-point energy; relative to separate molecules; closed-shell steps only; ±4 kJ/mol)

**CS(=O)(=O)/C=N/OC(=O)CS**

| product | barrier (kJ/mol) | reaction energy (kJ/mol) | kind |
|---|---|---|---|
| CS(=O)(O)=C=NOC(=O)CS | 245 | +198 | [1,3] hydrogen shift |
| C=S(=O)(O)/C=N/OC(=O)CS | 273 | +187 | [1,3] hydrogen shift |

* * *

**C#CCC(=N)O.C=COCCP**

| product | barrier (kJ/mol) | reaction energy (kJ/mol) | kind |
|---|---|---|---|
| N=C(O)C=C=CCCOCCP | 161 | -93 | addition |
| C=COCCPC(=C)CC(=N)O | 229 | -160 | addition |
| C#CCC(=N)OCCOCCP | 289 | -41 | addition |